Loss of methanol, calculated barrier and reaction energy (gas phase, electronic energies; products apart; closed-shell steps only; machine-learned potential, ±0.017 eV)

(barrier, reaction energy; eV)
C/C=C(\O)CC(C)OC | C/C=C\C(O)=C\C.CO | 3.15 | 0.87
C=C(C)[C@H]1CCO[C@@H]1OC | C=C(C)C1=COCC1.CO | 2.98 | 0.72
CCPC(N)(CC)OC | CCPC(=N)CC.CO | 2.16 | 0.52
COC(C)(C)C(C)CO | CC(C)=C(C)CO.CO | 2.92 | 0.71
C/C=C(\O)CC(C)OC | C/C=C(O)/C=C/C.CO | 3.13 | 0.75
COC(C)(CS)SC[SiH3] | C=C(CS)SC[SiH3].CO | 2.87 | 0.92